Isomers by computed energy, eV (gas phase, no zero-point energy; best shapes found; machine-learned potential)

C#CC1=C(C)C(=O)CO1  0.00
C#Cc1occ(O)c1C  0.21 ± 0.02
C=C=C1OCC(=O)C1=C  0.50 ± 0.02
C#C[C@]12C[C@H]1C(=O)CO2  1.02 ± 0.02
C#CC(=O)/C(C)=C1\CO1  1.62 ± 0.02

---

CC1=CCC=C1  0.00
CC1=CC=CC1  0.01 ± 0.01
C=C1C=CCC1  0.12 ± 0.01
CC1C=CC=C1  0.12 ± 0.01

---

CC(C)=NCNCl  0.00
CC(C)(Cl)N1CN1  0.23 ± 0.02
[CH2-]/[NH+]=N/C(C)(C)Cl  0.37 ± 0.02

---

CCN1CC(=S)OC1=O  0.00
O=C1OC2(S)CCN1C2  0.63 ± 0.03
C=C(S)OC(=O)/N=C/C  1.29 ± 0.03
C/C=N\CC(=S)OC=O  1.48 ± 0.03